Isomers by computed energy, kcal/mol (electronic energies, gas phase; best shapes found; ±0.7 kcal/mol)

isomer,energy
C[C@@H](C=S)[C@](C)(C#N)NN,0.0
C/C(=C/S)C(C)(C#N)NN,2.5
C[C@H]1[C@H]([S-])[NH2+]N[C@@]1(C)C#N,5.1
C[C@@H](C=S)[C@@]1(C)NNC1=N,10.8
C[C@H]1C(=S)N[C][C@]1(C)NN,22.2
C/C=C\SN=C=C(C)NN,36.5